Calculated reactions, lowest barriers found (gas phase, electronic energies; reactants and products apart; ±0.7 kcal/mol)

reaction, barrier, reaction energy (kcal/mol)
CB1SC1N=O.O/C=C\CS -> CB1S[C@@H]1N(O)[C@H](C=O)CS | 11.3 | -26.4
CB1SC1N=O.O/C=C\CS -> CB1S/C1=N\OC(O)CCS | 34.5 | -30.9
CC(C)(F)[C@@H]1C[C@@H](O)O1 -> CC(C)(F)C(O)CC=O | 42.1 | -9.8
CC(C)(F)[C@@H]1C[C@@H](O)O1 -> C=CC(C)(C)F.O=CO | 53.6 | -3.5
CC(C)(F)[C@@H]1C[C@@H](O)O1 -> C=CO.CC(C)(F)C=O | 56.8 | 15.2
CC(C)(F)[C@@H]1C[C@@H](O)O1 -> C=C(C)[C@@H]1C[C@@H](O)O1.F | 61.1 | 19.1
CC(C)(F)[C@@H]1C[C@@H](O)O1 -> CC1(C)O[C@H](O)C[C@H]1F | 65.8 | -16.0
CC[Si]1(C)CCCNC1=O -> CC[Si]1(C)CCCN=C1O | 40.6 | 8.6
CC[Si]1(C)CCCNC1=O -> CC[Si]1(C)CCCN1.[C-]#[O+] | 45.8 | 1.4
CC[Si]1(C)CCCNC1=O -> C=CC[Si](C)(CC)C(=N)O | 76.9 | 22.3
CC[Si]1(C)CCCNC1=O -> C/C=[Si](/C)C(=O)NCCC | 96.9 | 43.9
CC[Si]1(C)CCCNC1=O -> CC.C[Si]1=CCCNC1=O | 97.5 | 50.6
CC[Si]1(C)CCCNC1=O -> C=NC(=O)[Si](C)(CC)CC | 110.0 | 27.2
CC#C/N=C/P.CC#CCSN -> CC1=C=NC(P)C(C)=C1CSN | 29.4 | -37.1
CC#C/N=C/P.CC#CCSN -> CC1=C=NC(P)C(CSN)=C1C | 30.3 | -37.1